Calculated reaction energies (gas phase, no zero-point energy; ±0.5 kcal/mol)

reaction, reaction energy (kcal/mol)
CC1=N[C@H]2[C@@H](C)[C@@H]12 >> CC1=CC(C)C=N1  -42
CC1=N[C@H]2[C@@H](C)[C@@H]12 >> C=CC1C=C(C)N1  -8
CC1=N[C@H]2[C@@H](C)[C@@H]12 >> C/C=C1/C=C(C)N1  -11
CC1=N[C@H]2[C@@H](C)[C@@H]12 >> C/C=C1/C=NC1C  -15
CC1=N[C@H]2[C@@H](C)[C@@H]12 >> CCC1=CC(C)=N1  +10